Computed reactions, easiest found (gas phase, electronic energies; reactants and products apart; closed-shell steps only; ±0.6 kcal/mol)

reaction, reaction energy, barrier (kcal/mol)
C[C@H]1[C@H](O)CC[C@@H]1S >> CC1=CCCC1O.S  +17  68
C[C@H]1[C@H](O)CC[C@@H]1S >> CC[C@@H](O)[C@H](C)C=S  +15  73
C[C@H]1[C@H](O)CC[C@@H]1S >> CC[C@H](S)[C@@H](C)C=O  +7  84
C[C@H]1[C@H](O)CC[C@@H]1S >> CCC(S)CCC=O  +6  87
C=C=C1SC/C1=C/N >> C=CC1=C(C=N)CS1  -17  23
C=C=C1SC/C1=C/N >> C#CC1=C(CN)CS1  +8  60
O=CC(F)CF.SC/C=C1/CO1 >> O[C@@H]([C@H](F)CF)[C@]1(/C=C/S)CO1  -29  30
O=CC(F)CF.SC/C=C1/CO1 >> FC[C@@H](F)CO[C@]1(/C=C/S)CO1  -23  39